Computed reactions, easiest found (gas phase, no zero-point energy; reactants and products apart; closed-shell steps only; machine-learned potential)

Reactions of N=NC(F)CO

| product | barrier (kcal/mol) | reaction energy (kcal/mol) | kind |
|---|---|---|---|
| F.N#[N+][CH-]CO | 42.6 ± 0.4 | 7.0 ± 0.4 | loss of hydrogen fluoride |
| C=O.N/N=C\F | 45.0 ± 0.4 | 10.7 ± 0.4 | loss of formaldehyde |
| C=CO.F.N#N | 58.6 ± 0.4 | -44.2 ± 0.4 |  |


Reactions of N#CC1CCCC1=O

| product | barrier (kcal/mol) | reaction energy (kcal/mol) | kind |
|---|---|---|---|
| N#CC1=C(O)CCC1 | 71.8 ± 0.6 | 2.5 ± 0.6 | [1,3] hydrogen shift |
| N#CC1CCC=C1O | 76.2 ± 0.6 | 9.8 ± 0.6 | [1,3] hydrogen shift |
| N=C=CCCC=C=O | 81.5 ± 0.6 | 46.2 ± 0.6 |  |
| CCCC(=C=O)C#N | 83.1 ± 0.6 | 19.1 ± 0.6 |  |
| C=CCC(=O)C=C=N | 85.1 ± 0.6 | 37.4 ± 0.6 |  |
| N#C/C=C\CCC=O | 86.2 ± 0.6 | 18.6 ± 0.6 |  |
| N#CCCCC=C=O | 87.7 ± 0.6 | 19.3 ± 0.6 |  |
| C=CC(C#N)C(=C)O | 91.6 ± 2.1 | 28.0 ± 0.6 |  |
| N#C[C@H]1[C@H]2CC[C@@]12O | 104.8 ± 0.6 | 39.6 ± 0.6 |  |
| N=C1[C@H]2CC(=O)[C@@H]1C2 | 109.2 ± 0.6 | 28.7 ± 0.6 |  |


Reactions of S=CC1CCC1

| product | barrier (kcal/mol) | reaction energy (kcal/mol) | kind |
|---|---|---|---|
| SC1=CCCC1 | 47.6 ± 0.4 | -22.1 ± 0.4 |  |
| SC=C1CCC1 | 61.7 ± 0.4 | 1.0 ± 0.4 | [1,3] hydrogen shift |


Reactions of C=C1C(O)=CC/C1=C/C

| product | barrier (kcal/mol) | reaction energy (kcal/mol) | kind |
|---|---|---|---|
| C=CC1=C(C)C(O)=CC1 | 36.1 ± 0.4 | -4.4 ± 0.4 | [1,5] hydrogen shift |
| C/C=C1/C=CC(O)=C1C | 78.2 ± 0.4 | -4.0 ± 0.4 | [1,5] hydrogen shift |
| C=C/C(=C\C)CC=C=O | 86.1 ± 0.4 | 15.5 ± 0.4 |  |
| C=C[C@]12C[C@H]1[C@@H](O)C2=C | 87.1 ± 0.4 | 37.5 ± 0.4 |  |
| C=C1C(=O)[C@H]2C[C@@]12CC | 89.2 ± 0.4 | 20.2 ± 0.4 |  |


Reactions of C=C(C)N([O-])N(C)[S+]=O.C=NC#COC

| product | barrier (kcal/mol) | reaction energy (kcal/mol) | kind |
|---|---|---|---|
| C=[N+]=C=C(C/C(C)=[N+](/[O-])N(C)S[O-])OC | 15.8 ± 2.3 | -19.1 ± 2.3 | addition |


Reactions of C[C@H]1[C@H](O)[C@@H]1CN

| product | barrier (kcal/mol) | reaction energy (kcal/mol) | kind |
|---|---|---|---|
| C=CC(CN)CO | 69.5 ± 0.5 | -2.3 ± 0.5 |  |
| CCC(C=O)CN | 72.5 ± 0.5 | -15.1 ± 0.5 |  |
| C[C@@H]1[C-](C[NH3+])[C@H]1O | 73.7 ± 0.5 | 70.8 ± 0.5 | [1,3] hydrogen shift |
| CC(O)/C=C\CN | 74.9 ± 2.1 | -4.2 ± 0.5 |  |
| C/C=C(\CN)CO | 75.9 ± 0.5 | -4.3 ± 0.5 |  |
| CC1=CC1CN.O | 86.0 ± 0.5 | 36.3 ± 0.5 | loss of water |
| C=N.C[C@@H]1C[C@H]1O | 105.3 ± 0.6 | 25.2 ± 0.5 |  |


Reactions of CCC/C(C)=C(/Cl)C#CF

| product | barrier (kcal/mol) | reaction energy (kcal/mol) | kind |
|---|---|---|---|
| CC/C=C(\C)C(Cl)=C=CF | 39.6 ± 0.7 | -13.3 ± 0.7 | [1,5] hydrogen shift |
| CC/C=C(/C)C(Cl)=C=CF | 41.2 ± 0.7 | -11.7 ± 0.7 | [1,5] hydrogen shift |
| C[C@H]1C[C@]1(C)C(Cl)=C=CF | 51.2 ± 2.1 | -5.5 ± 0.7 |  |
| C=C(C)C(Cl)=C=C(F)CC | 69.3 ± 0.7 | -19.1 ± 0.7 | [1,5] shift of a group |
| CC1CCCC(F)=C=C1Cl | 73.5 ± 0.7 | -22.4 ± 0.7 |  |
| C[C@H]1C[C@H](C)C(Cl)=C=C1F | 89.0 ± 0.8 | -12.5 ± 0.7 |  |


Reactions of CC#C[C@H]1CC[C@H]([N+](=O)[O-])C1=O

| product | barrier (kcal/mol) | reaction energy (kcal/mol) | kind |
|---|---|---|---|
| CC#CC1CCC=[N+]([O-])OC1=O | 48.0 ± 0.8 | 12.7 ± 0.8 | [1,3] shift of a group |
| CC#CC1CC/C(=[N+](\[O-])O)C1=O | 58.0 ± 0.9 | 1.8 ± 0.8 | [1,3] hydrogen shift |
| CC#C[C@H]1CC[C@H](ON=O)C1=O | 64.1 ± 0.8 | 1.1 ± 0.8 | [1,2] shift of a group |
| CC#CC1CCO[N+]([O-])=CC1=O | 86.0 ± 0.9 | 22.6 ± 0.8 | [1,3] shift of a group |